Lowest calculated barriers found (electronic energies, gas phase; relative to separate molecules; products apart, ions in contact; closed-shell steps only; from a machine-learned potential)

From CC1=C(CCl)SCSC1
- C=C(C)C(=S)CCl.C=S: energy change 171 ± 3 kJ/mol; Ea = 167 ± 3 kJ/mol  (retro-[4+2] cycloaddition)
- C=C1CSCSC1=C.Cl: energy change 76 ± 3 kJ/mol; Ea = 186 ± 3 kJ/mol  (loss of hydrogen chloride)
- C=C(C)C(CCl)SC=S: energy change 54 ± 3 kJ/mol; Ea = 276 ± 3 kJ/mol
- CS/C=C(\C)C(=S)CCl: energy change 40 ± 3 kJ/mol; Ea = 345 ± 9 kJ/mol
- CC(=C=CCl)CSCS: energy change 133 ± 3 kJ/mol; Ea = 366 ± 3 kJ/mol


From C/C(Cl)=C1\CCCC1C
- C=C=C1CCCC1C.Cl: energy change 137 ± 3 kJ/mol; Ea = 271 ± 3 kJ/mol  (loss of hydrogen chloride)


From CN(C)/C=C(\[O-])F
- CN(C)C=C=O.[F-]: energy change 80 ± 2 kJ/mol; Ea = 111 ± 2 kJ/mol  (dissociation)
- CN1[CH-]C(O)(F)C1: energy change 208 ± 2 kJ/mol; Ea = 387 ± 2 kJ/mol


From N=C1CSN/C1=N\C=S
- N=C1CSN=C1/N=C\S: energy change 0 ± 3 kJ/mol; Ea = 21 ± 3 kJ/mol  ([1,5] hydrogen shift)


From CC1=C(O)SC(=O)O1.FCC#CON1OO1
- CC1(/C(=C/CF)ON2OO2)OC(=O)SC1=O: energy change -279 ± 5 kJ/mol; Ea = 56 ± 5 kJ/mol  (addition)


From CCOC(=C=S)C(C)CC
- CCO[C@]12S[C@H]1CC[C@@H]2C: energy change -106 ± 3 kJ/mol; Ea = 195 ± 3 kJ/mol
- CCO[C@]12S[C@H]1CC[C@H]2C: energy change -109 ± 3 kJ/mol; Ea = 197 ± 3 kJ/mol
- C=C.CCC(C)C(=O)C=S: energy change 15 ± 3 kJ/mol; Ea = 205 ± 3 kJ/mol  (loss of ethylene)
- CC[C@H](C)[C@]12OCC[C@H]1S2: energy change -114 ± 3 kJ/mol; Ea = 207 ± 3 kJ/mol
- CC=O.CCC(C)C#CS: energy change 63 ± 3 kJ/mol; Ea = 212 ± 3 kJ/mol  (loss of acetaldehyde)
- CC[C@H](C)[C@@]12OCC[C@@H]1S2: energy change -114 ± 3 kJ/mol; Ea = 212 ± 3 kJ/mol